[1,3] shift of a group, calculated reaction energy and barrier (gas phase, no zero-point energy; closed-shell steps only)

(reaction energy, barrier; kcal/mol)
CC(C)=CN(F)ON → CC(C)(/C=N/F)ON: -31.4 ± 0.6, 15.4 ± 2.1
COC(Cl)C=C=O → CO/C=C/C(=O)Cl: -16.0 ± 0.5, 18.9 ± 0.5
CC1=NC=C=CPC1OC#N → CC1=NC=C=CPC1N=C=O: -28.4 ± 0.8, 33.5 ± 0.8
C=C=C(CC)[C@@]1(F)C[C@@H]1C → C=C1C(CC)=C(F)CC1C: -42.6 ± 0.7, 49.1 ± 2.1
C=C1OOC1(C)OO → CC1=C(COO)OO1: 11.3 ± 0.3, 59.1 ± 0.3
CC#CC(=O)NCC → CCNC(C)=C=C=O: 4.0 ± 0.6, 63.5 ± 0.6
C=C1CNCC1(C)N → CC1=C(CN)CNC1: 0.0 ± 0.6, 71.4 ± 0.6
C=CC(F)N(C)CO → CN(CO)C/C=C/F: 7.4 ± 0.6, 77.3 ± 2.1
C=C([O-])[Si](C)(C)C → C=C(OC)[Si-](C)C: 46.2 ± 0.5, 91.0 ± 0.5